Computed reactions and their energies (gas phase, electronic energies; products apart; closed-shell steps only; from a machine-learned potential, ±3 kJ/mol)

CC(O)/C=C(/N)C#CN
* C/C(O)=C/C(N)=C=CN, reaction energy -46 kJ/mol
* C/C=C/C(N)=C=C(N)O, reaction energy -33 kJ/mol
* CC1CC(N)=C=C(N)O1, reaction energy -37 kJ/mol
* C/C=C/C(=N)C#CN.O, reaction energy 36 kJ/mol
* CC(O)CC(=N)C#CN, reaction energy -29 kJ/mol
* NC#C[C@@]1(N)C[C@H](O)C1, reaction energy 34 kJ/mol
CN1CC([SiH3])CCC1=N
* C=CCCC(=N)N(C)[SiH3], reaction energy 13 kJ/mol
* CNCC([SiH3])CCC#N, reaction energy 46 kJ/mol
* C=C([SiH3])CC/C(N)=N/C, reaction energy 64 kJ/mol
* C/N=C/C([SiH3])CCC=N, reaction energy 92 kJ/mol
* CCC([SiH3])CN(C)C#N, reaction energy 71 kJ/mol
CCOC([SiH3])S
* CCO.[SiH3]C=S, reaction energy 75 kJ/mol
* CCOC[SiH2]S, reaction energy -96 kJ/mol
* CCO.[SiH2]=CS, reaction energy 140 kJ/mol
* C=C.OC([SiH3])S, reaction energy 81 kJ/mol
* CCS.O=C[SiH3], reaction energy 61 kJ/mol
* CCOC=S.[SiH4], reaction energy 55 kJ/mol
* SC1OCC[SiH2]1.[H][H], reaction energy 66 kJ/mol
COC(=C=O)C=C(C)C
* C=O.CC(C)C=C=C=O, reaction energy 74 kJ/mol
* C=C(C)[C@H]1C(=O)[C@@H]1OC, reaction energy 73 kJ/mol
* COC1=CC(C)CC1=O, reaction energy -142 kJ/mol